Addition, calculated (gas phase, electronic energies; relative to separate molecules; closed-shell steps only; ±0.8 kcal/mol)

(reaction energy, barrier; kcal/mol)
C#CC1=CC1F.O/C(F)=C/CS | C#C[C@]1([C@H](CS)C(=O)F)C[C@@H]1F | -61.6 | 14.5
C/C(=C/N)N=O.CC1=C(NN)C1 | C/C(C=N)=[N+](\[O-])[C@]1(NN)C[C@H]1C | -45.1 | 20.5
C=C=C(F)F.C[C@H]1[C@@H]2C(=S)[C@H]12 | C[C@H]1C2=C(SCC=C(F)F)[C@@H]21 | -10.3 | 27.1
CNS[SiH2]O.FC1=NOCN1 | CNS[SiH2]OC1(F)NCON1 | -16.2 | 32.4
COO.N=c1o[nH][nH]oo1 | COOC1(N)ONNOO1 | -17.6 | 40.0
CCPF.NC(N)=C=C=S | CCP(F)SC=C=C(N)N | -23.0 | 43.9
C[SiH2]C(C)P.ClC1C=CCO1 | C[SiH2][C@H](C)P[C@@H]1CCO[C@H]1Cl | -25.9 | 44.5
N=C(S)CON.N=C1NC(P)O1 | NOC[C@](N)(S)/N=C1/N[C@H](P)O1 | -9.8 | 46.2
C/N=C/C(=O)Br.CC1=CCP1O | CN=C=C(Br)O[C@H]1CP(O)[C@@H]1C | 14.9 | 51.1
CCCC1CS1.O=C1C=C(Cl)C1 | CCC[C@H]1S[C@@H]1C1(Cl)CC(=O)C1 | -29.2 | 74.6